Easiest reactions found, calculated (gas phase, no zero-point energy; products apart; closed-shell steps only; machine-learned potential)

product, barrier, reaction energy (kcal/mol)

Start: C[C@H](N)C(C)(C)[C@@H](O)P
CC(N)C(C)(C)C=P.O	55.8 ± 0.6	+12.9 ± 0.6
CC(N)C(C)(C)C=O.P	57.9 ± 0.6	+14.4 ± 0.6
C=CC(C)(C)C(O)P.N	76.6 ± 0.6	+18.6 ± 0.6
CC(C)C(C)N.OC=P	88.1 ± 0.7	+20.6 ± 0.6
CC(C)C(C)N.O=CP	93.8 ± 0.6	+18.5 ± 0.6
CC(C)C(O)P.CC=N	103.5 ± 0.6	+20.9 ± 0.6

* * *

Start: N=C(C=O)CPCO
C=C(N)C=O.OC=P	40.9 ± 0.6	+18.1 ± 0.6
NC1(C=O)CPCO1	44.1 ± 0.6	-9.2 ± 0.6
N/C(C=O)=C/PCO	68.3 ± 0.6	-1.1 ± 0.6
N#CCPCO.[C-]#[O+].[H][H]	68.7 ± 0.6	+19.3 ± 0.6
CC1(C=O)NP1CO	69.2 ± 2.1	-2.7 ± 0.6
N=C1COP(CO)C1	71.3 ± 0.6	-17.3 ± 0.6

* * *

Start: O[C@H]1ON=C[C@H](F)O1
O=CO.O=N/C=C/F	45.5 ± 0.6	+26.5 ± 0.6
O=COC(F)/C=N\O	46.7 ± 0.6	-3.3 ± 0.6
O=CO/N=C\C(O)F	47.2 ± 0.6	-2.4 ± 0.6
O=COC(F)CN=O	53.3 ± 0.6	+10.9 ± 0.6
F[C@@H]1O[C@@H]2ON[C@H]1O2	70.0 ± 0.6	+8.4 ± 0.6